Calculated relative energies of isomers, kJ/mol (gas phase, no zero-point energy; best shapes found; from a machine-learned potential, ±2 kJ/mol)

O=C(CCCCl)OB(O)O < O=C(O)CCC(Cl)B(O)O < CCC(Cl)B(O)OC(=O)O < OB(O)C(Cl)CC=C(O)O
0, 100, 108, 203

NCB(O)C=O < C=[NH+][BH-](O)C=O < OB1CNC1O < NCB1OC1O
0, 41, 59, 116